Loss of fluoromethane, calculated barrier and reaction energy (electronic energies, gas phase; products apart; closed-shell steps only; machine-learned potential)

(barrier, reaction energy; kcal/mol)
- C/C(CCF)=N/C[SiH](C)N → C=C(C)/N=C/[SiH](C)N.CF: 86 ± 1, 26 ± 1
- CCOC(/C=C(/C)S)CF → CCO/C=C\C(C)=S.CF: 71 ± 1, 17 ± 1
- CCOC(/C=C(/C)S)CF → CCO/C=C/C(C)=S.CF: 60 ± 1, 14 ± 1
- CN(CF)CCl → C=NCCl.CF: 95 ± 2, 23 ± 1
- CC(C)(CN)CF → C=C(C)CN.CF: 94 ± 2, 27 ± 1
- CNOC(F)(CO)OC → CF.CNOC(=O)CO: 79 ± 1, 2 ± 1